[1,2] hydrogen shift, calculated (electronic energies, gas phase; closed-shell steps only)

barrier in kcal/mol
CC1C=C(F)C(C)(C)N1S>>CC1C=C(F)C(C)(C)[NH+]1[S-]  42.0 ± 0.7
C=CCC([O-])c1cccs1>>C=CC[C-](O)c1cccs1  50.5 ± 0.7
C=CCC([O-])c1ccccc1>>C=CC[C-](O)c1ccccc1  50.7 ± 0.5
C=CCC([O-])C#CC>>C=CCC(O)=C=[C-]C  51.5 ± 0.4
C=CCC([O-])c1ccc(C)cc1>>C=CC[C-](O)c1ccc(C)cc1  52.1 ± 0.5
C=CCC([O-])c1ccc(F)cc1>>C=CC[C-](O)c1ccc(F)cc1  53.0 ± 0.9
C=CCC([O-])c1ccco1>>C=CC[C-](O)c1ccco1  53.6 ± 0.5
C=CCC([O-])P(C)C>>C=CC[C-](O)P(C)C  57.1 ± 0.6
C=C(C#N)CC([O-])C(C)C>>C=C(C#N)C[C-](O)C(C)C  57.2 ± 0.7
C=C(CC[O-])c1ccc(C#N)cc1>>C=C(C[CH-]O)c1ccc(C#N)cc1  57.3 ± 0.9
C=C(C#N)CC[O-]>>C=C(C#N)C[CH-]O  58.0 ± 0.5
C=C(C#N)CC(C)[O-]>>C=C(C#N)C[C-](C)O  58.3 ± 0.6
C=CCC(C)[O-]>>C=CC[C-](C)O  58.5 ± 0.3
C=C(CC[O-])C(F)(F)F>>C=C(C[CH-]O)C(F)(F)F  58.5 ± 0.6
C=CCC([O-])CF>>C=CC[C-](O)CF  59.7 ± 0.5
C=C(CC[O-])COC>>C=C(C[CH-]O)COC  61.0 ± 0.3
C=CCC([O-])CC(=O)O>>C=CC[C-](O)CC(=O)O  62.5 ± 0.4
C=CCC([O-])O>>C=CC[C-](O)O  66.0 ± 0.2
C[C@H]1C[C@]12SC=C2Br>>C[C@H]1C[C@]12S[C][C@H]2Br  66.2 ± 0.6
ClCCCc1cccs1>>ClCCCc1cc[c-][sH+]1  91.1 ± 0.6